Reactions found by calculation (electronic energies, gas phase; relative to separate molecules; products apart, ions in contact; closed-shell steps only; machine-learned potential)

CC(=O)C(C)(C)[N:1]1[CH:2]=[N:3]1>>CC(=O)C(C)(C)[N:1]=[C:2]=[NH:3]
broken N1–N3, C2–H4; formed N3–H4
barrier 23 ± 2 kcal/mol, ΔE -56 ± 1 kcal/mol

C[C:1](=O)[C:2](C)(C)[N:3]1C=[N:4]1>>C[C:1](=O)/[N:4]=C\[N:3]=[C:2](C)C
broken C1–C2, N3–N4; formed C1–N4
barrier 32 ± 2 kcal/mol, ΔE -59 ± 1 kcal/mol

CC(C)(C(=O)[CH3:1])[N:2]1C=[N:3]1>>CC1(C)C(=O)[CH2:1][N:2]1C=[NH:3]
broken C1–H4, N2–N3; formed C1–N2, N3–H4
barrier 33 ± 2 kcal/mol, ΔE -45 ± 1 kcal/mol

CC(=O)[C:1](C)([CH3:2])[N:3]1C=[N:4]1>>C1=[N:3][NH:4]1.CC(=O)[C:1](C)=[CH2:2]
broken C1–N3, C2–H5; formed N4–H5
barrier 42 ± 1 kcal/mol, ΔE 21 ± 1 kcal/mol


COC[PH:4]C#[CH:3].NCC1C[C:2]1=[CH2:1]>>COC[P:4]=C=[CH:3][CH2:1][C@@H:2]1C[C@@H]1CN
broken P4–H5; formed C1–C3, C2–H5
barrier 23 ± 1 kcal/mol, ΔE -38 ± 1 kcal/mol


C[C@H]1O[C@H]1O[PH2:1].N=[C:2]=[C:3](Br)CN>>C[C@H]1O[C@H]1O[PH2:1]1[C:2](=N)[C@@:3]1(Br)CN
formed P1–C2, P1–C3
barrier 19 ± 1 kcal/mol, ΔE 12 ± 1 kcal/mol

C[C@H]1O[C@H]1O[PH2:1].N=C=[C:2](Br)CN>>C[C@H]1O[C@H]1O[PH-:1].[NH+]#C[CH:2](Br)CN
broken P1–H3; formed H3–C2
barrier 42 ± 2 kcal/mol, ΔE 27 ± 2 kcal/mol


CCC(C)[S:1][N:2](N)CC>>CCC(C)[S-:1].CC[N:2]=[NH2+]
broken S1–N2
barrier 46 ± 2 kcal/mol, ΔE 29 ± 1 kcal/mol

CC[CH:1](C)[S:2][N:3](N)CC>>CC[CH:1](C)[N+:3](N)(CC)[S-:2]
broken C1–S2; formed C1–N3
barrier 69 ± 1 kcal/mol, ΔE 10 ± 1 kcal/mol


C(=[CH2:1])[CH2:2][O:3]C=[S:4]>>C([CH2:1][S:4]C=[O:3])=[CH2:2]
broken C2–O3; formed C1–S4
barrier 33 ± 1 kcal/mol, ΔE -12 ± 1 kcal/mol

S=[CH:4][O:3][CH2:2]C=[CH2:1]>>C([CH3:1])=[CH2:2].S=[C:4]=[O:3]
broken C2–O3, C4–H5; formed C1–H5
barrier 43 ± 1 kcal/mol, ΔE -24 ± 1 kcal/mol

C=[CH:1][CH2:2][O:3]C=[S:4]>>C(=[O:3])[SH:4].C=[C:1]=[CH2:2]
broken C1–H5, C2–O3; formed S4–H5
barrier 58 ± 1 kcal/mol, ΔE 24 ± 1 kcal/mol

C(=[CH2:1])[CH2:2]O[CH:3]=[S:4]>>C1=[CH:2]O[CH2:3][S:4][CH2:1]1
broken C2–H5; formed C1–S4, C3–H5
barrier 62 ± 1 kcal/mol, ΔE -8 ± 1 kcal/mol


C[C@H]1NC=[C:1]2[O:2][CH2:3][C@@H:4]12>>CC(NC=[C:1]=[O:2])[CH:4]=[CH2:3]
broken C1–C4, O2–C3
barrier 39 ± 1 kcal/mol, ΔE -13 ± 1 kcal/mol

C[C@H:1]1NC=C2OC[C@H:2]21>>C/[CH:1]=[NH+]\[CH-]C1=[CH:2]CO1
broken C1–C2
barrier 51 ± 1 kcal/mol, ΔE 16 ± 1 kcal/mol


CC[C@H](C)[O:1][C@@H:2](CC)[NH2:3]>>CCC(C)[OH:1].CC[CH:2]=[NH:3]
broken O1–C2, N3–H4; formed O1–H4
barrier 59 ± 1 kcal/mol, ΔE 16 ± 1 kcal/mol

CC[C@H](C)[O:1][C@H:2](N)[CH2:3]C>>C/[CH:3]=[CH:2]\N.CCC(C)[OH:1]
broken O1–C2, C3–H4; formed O1–H4
barrier 60 ± 1 kcal/mol, ΔE 18 ± 1 kcal/mol

CC[C@H](C)[O:1][C@H:2](N)[CH2:3]C>>C/[CH:3]=[CH:2]/N.CCC(C)[OH:1]
broken O1–C2, C3–H4; formed O1–H4
barrier 69 ± 1 kcal/mol, ΔE 18 ± 1 kcal/mol

CC[C@@H](N)[O:3][C@H:1](CC)[CH3:2]>>CCC(N)[OH:3].CC[CH:1]=[CH2:2]
broken C1–O3, C2–H4; formed O3–H4
barrier 72 ± 1 kcal/mol, ΔE 19 ± 1 kcal/mol

CC[C@H](C)O[C@H:1]([NH2:2])[CH2:3]C>>CCC(C)O[CH:1]=[NH:2].C[CH3:3]
broken C1–C3, N2–H4; formed C3–H4
barrier 103 ± 1 kcal/mol, ΔE 10 ± 1 kcal/mol


C=C1[C@H:1]2[O:2][N:3](CC)S[C@@H:4]12>>C=C([CH:1]=[O:2])[CH-:4]/[S+]=[N:3]/CC
broken C1–C4, O2–N3
barrier 14 ± 1 kcal/mol, ΔE -39 ± 1 kcal/mol

C=C1[C@H:1]2[O:2][N:3](CC)S[C@@H:4]12>>C=C([CH:1]=[O:2])[CH-:4]/[S+]=[N:3]\CC
broken C1–C4, O2–N3
barrier 22 ± 1 kcal/mol, ΔE -40 ± 1 kcal/mol

C=C1[C@H]2[C@@H]1O[N:1]([CH2:2]C)[S:3]2>>C=C1C2O[N:1]=[S:3]([CH2:2]C)C12
broken N1–C2; formed C2–S3
barrier 64 ± 2 kcal/mol, ΔE 26 ± 1 kcal/mol

C=[C:1]1[C@H:2]2ON(CC)S[C@@H:3]12>>C=[CH:1][C:2]1=[CH:3]SN(CC)O1
broken C1–C3, C2–H4; formed C1–H4
barrier 67 ± 1 kcal/mol, ΔE -28 ± 1 kcal/mol


CC/C(O)=C\[CH:2](C#[CH:1])[O:3][NH2:4]>>CC/C(O)=C\[CH:2]=C=[CH2:1].[O:3]=[NH:4]
broken C2–O3, N4–H5; formed C1–H5
barrier 42 ± 1 kcal/mol, ΔE 18 ± 1 kcal/mol


N/[C:1](CO)=[N:2]\O.SC#C[CH2:4]C=[CH2:3]>>N[C:1](CO)([NH:2]O)[CH2:3]/C=[CH:4]/C#CS
broken C4–H5; formed C1–C3, N2–H5
barrier 37 ± 1 kcal/mol, ΔE -8 ± 1 kcal/mol


O=[C:1]=C1N[CH2:2][C@H]2CC[C@@H]12>>[O-]/[CH:1]=C1\[NH+]=[CH:2][C@H]2CC[C@@H]12
broken C2–H3; formed C1–H3
barrier 58 ± 1 kcal/mol, ΔE 2 ± 1 kcal/mol


C[C@H](N)[C:1]([C@@](C)(Br)[SH:3])=[C:2]=C=O>>C[C@H](N)[C@@:1]1([CH:2]=C=O)[C@@](C)(Br)[S:3]1
broken S3–H4; formed C1–S3, C2–H4
barrier 20 ± 1 kcal/mol, ΔE -21 ± 1 kcal/mol

C[C@H](N)[C:1](=C=[C:2]=O)[C@@:3](C)(Br)[SH:4]>>CC(N)[C:1]#C[CH:2]=O.C[C:3](Br)=[S:4]
broken C1–C3, S4–H5; formed C2–H5
barrier 52 ± 1 kcal/mol, ΔE 20 ± 1 kcal/mol